Lowest calculated barriers found (gas phase, electronic energies; products apart; closed-shell steps only)

Start: COCN1CCCN1OC

| product | barrier (kcal/mol) | reaction energy (kcal/mol) | kind |
|---|---|---|---|
| CO/C=N\CCCNOC | 59.8 ± 2.1 | -9.6 ± 0.7 |  |
| C.CON1CCCN1C=O | 98.7 ± 0.7 | -16.7 ± 0.7 | loss of methane |

* * *

Start: CONC(C)C#CO

| product | barrier (kcal/mol) | reaction energy (kcal/mol) | kind |
|---|---|---|---|
| CC(=N)C#CO.CO | 58.3 ± 0.6 | -24.9 ± 0.6 | loss of methanol |
| CONC(C)C=C=O | 61.9 ± 0.6 | -31.5 ± 0.6 |  |
| C#CO.C/C=N\OC | 78.8 ± 0.6 | 11.5 ± 0.6 |  |

* * *

Start: C[C@H](F)OC(=O)[C@@H](C)N

| product | barrier (kcal/mol) | reaction energy (kcal/mol) | kind |
|---|---|---|---|
| CC(N)C(=O)F.CC=O | 52.5 ± 0.6 | 17.1 ± 0.6 | loss of acetaldehyde |
| C=COC(=O)C(C)N.F | 60.6 ± 0.6 | 21.4 ± 0.6 | loss of hydrogen fluoride |
| C=CC(=O)OC(C)F.N | 70.9 ± 0.6 | 15.8 ± 0.6 | loss of ammonia |
| C/C(N)=C(/O)OC(C)F | 83.9 ± 0.6 | 19.8 ± 0.6 | [1,3] hydrogen shift |

* * *

Start: C#C/C(C)=N\OCO

| product | barrier (kcal/mol) | reaction energy (kcal/mol) | kind |
|---|---|---|---|
| C#C/C(C)=N\O.C=O | 52.6 ± 0.6 | 18.0 ± 0.6 | loss of formaldehyde |
| C#CC(C)N=O.C=O | 60.2 ± 0.6 | 37.4 ± 0.6 | loss of formaldehyde |
| C=O.CC1=C=CON1 | 64.2 ± 0.6 | 33.9 ± 0.6 | loss of formaldehyde |
| Cc1nocc1CO | 70.5 ± 0.7 | -46.6 ± 0.6 |  |
| CC1=C=COCON1 | 75.8 ± 0.6 | 19.9 ± 0.6 |  |

* * *

Start: OC(=C=C=S)/N=C1\NO1

| product | barrier (kcal/mol) | reaction energy (kcal/mol) | kind |
|---|---|---|---|
| O=C1N=C(O)C(=C=S)N1 | 2.0 ± 0.6 | -93.9 ± 0.6 | [1,5] shift of a group |

* * *

Start: CC[C@@H](C[C@@H]1CO1)OCBr

| product | barrier (kcal/mol) | reaction energy (kcal/mol) | kind |
|---|---|---|---|
| CCC(CC(C)=O)OCBr | 61.3 ± 2.2 | -29.0 ± 0.7 |  |
| CCC(CCC=O)OCBr | 63.3 ± 2.1 | -22.4 ± 0.7 |  |